Computed reactant, transition state and product (gas phase, electronic energies; from a machine-learned potential, ±0.6 kcal/mol)

N#C[C@@H](Br)[C@@H]1CO1 → N#C/C(Br)=C/CO

11
reactant, positions in Å
N -2.6 0.1 -1.9
C -1.8 -0.2 -1.1
C -0.7 -0.5 -0.1
Br -0.3 -2.4 -0.2
C 0.5 0.3 -0.3
C 1.3 0.6 0.8
O 0.5 1.6 0.2
H -1.1 -0.3 0.9
H 1.0 0.2 -1.3
H 1.0 0.3 1.8
H 2.4 0.8 0.7

11
transition state, 59.1 kcal/mol above the reactant
N -3.2 -0.7 0.0
C -2.1 -0.5 0.3
C -0.7 -0.2 0.6
Br -0.1 -0.8 2.3
C 0.3 -0.4 -0.5
C 1.6 0.2 -0.3
O 0.7 1.3 -0.7
H -0.2 1.1 0.2
H 0.0 -0.8 -1.5
H 2.3 0.0 -1.0
H 1.9 0.3 0.7

11
product, -11.9 kcal/mol relative to the reactant
N -3.0 -1.9 0.1
C -2.0 -1.4 0.3
C -0.7 -0.8 0.5
Br -0.1 -1.1 2.3
C -0.0 -0.2 -0.4
C 1.3 0.5 -0.2
O 1.3 1.8 -0.8
H 0.7 2.3 -0.3
H -0.5 -0.1 -1.4
H 2.1 -0.1 -0.8
H 1.6 0.5 0.8

Changing bonds at start, saddle and product (Å; atoms numbered as listed): C3–H8 1.09, 1.50, 3.58; C5–O7 1.42, 1.71, 2.40; O7–H8 2.61, 1.21, 0.96


C=C(C#N)NP(O)CC → C=C(C#N)/N=P/CC.O (loss of water)

18
reactant, positions in Å
C -0.8 -1.2 2.6
C 0.2 -1.1 1.7
C 1.4 -1.9 1.8
N 2.4 -2.6 1.9
N 0.3 -0.3 0.6
P -1.1 0.5 -0.1
O -1.6 -0.5 -1.3
C -0.3 1.7 -1.1
C 0.8 1.2 -2.1
H -1.7 -0.6 2.5
H -0.6 -1.9 3.4
H 1.1 -0.4 -0.1
H -2.4 -1.0 -1.1
H 0.1 2.5 -0.5
H -1.1 2.2 -1.7
H 1.7 0.8 -1.5
H 1.1 1.9 -2.8
H 0.4 0.3 -2.7

18
transition state, 52.0 kcal/mol above the reactant
C -0.2 -0.6 2.8
C 0.4 -1.0 1.7
C 1.2 -2.2 1.7
N 1.8 -3.2 1.7
N 0.3 -0.5 0.4
P -1.2 0.2 -0.1
O -0.9 -1.0 -1.5
C -0.6 1.6 -1.1
C 0.7 1.5 -1.9
H -0.8 0.3 2.9
H -0.0 -1.2 3.7
H -0.0 -1.2 -0.8
H -1.5 -1.8 -1.4
H -0.6 2.4 -0.4
H -1.5 1.8 -1.8
H 1.5 1.2 -1.2
H 0.9 2.4 -2.4
H 0.6 0.7 -2.7

18
product, 33.5 kcal/mol relative to the reactant
C 0.1 -0.6 3.1
C 0.3 -0.9 1.8
C 0.6 -2.2 1.3
N 0.8 -3.2 0.8
N 0.2 0.1 0.8
P -1.2 0.6 0.2
O -0.7 -1.6 -1.8
C -0.7 1.7 -1.2
C 0.8 1.8 -1.5
H -0.1 0.4 3.4
H 0.2 -1.4 3.8
H -0.1 -2.1 -1.2
H -1.3 -2.2 -2.3
H -1.0 2.7 -0.8
H -1.3 1.4 -2.0
H 1.4 2.0 -0.7
H 1.0 2.5 -2.3
H 1.1 0.8 -1.9

Changing bonds at start, saddle and product (Å; atoms numbered as listed): N5–H12 1.01, 1.46, 2.99; P6–O7 1.65, 1.90, 2.96; O7–H12 2.92, 1.14, 0.96